Lowest calculated barriers found (gas phase, electronic energies; products apart; closed-shell steps only)

Start: C=C(N)[SiH2]C(C)C
* CC(=N)[SiH2]C(C)C, activation energy 272 ± 2 kJ/mol, ΔE = -2 ± 2 kJ/mol
* C=C([NH3+])[SiH-]C(C)C, activation energy 284 ± 2 kJ/mol, ΔE = 249 ± 2 kJ/mol
* CC(C)[Si@@H]1C[C@@H]1N, activation energy 329 ± 9 kJ/mol, ΔE = 64 ± 2 kJ/mol
* CC1CC[C-]([NH3+])[SiH2]1, activation energy 375 ± 2 kJ/mol, ΔE = 208 ± 2 kJ/mol

Start: C=CC(O)(Cl)CCNCN
* C=CC(=O)CCNCN.Cl, activation energy 129 ± 3 kJ/mol, ΔE = 29 ± 3 kJ/mol
* C=CC(O)(Cl)CCN=C.N, activation energy 218 ± 3 kJ/mol, ΔE = 44 ± 3 kJ/mol
* C=CC(O)(Cl)CCN.C=N, activation energy 246 ± 3 kJ/mol, ΔE = 88 ± 3 kJ/mol
* C[C@@H]1O[C@@]1(Cl)CCNCN, activation energy 294 ± 3 kJ/mol, ΔE = 44 ± 3 kJ/mol
* C[C@@H]1O[C@]1(Cl)CCNCN, activation energy 323 ± 3 kJ/mol, ΔE = 49 ± 3 kJ/mol

Start: C=C(F)OC(C)SC
* C=CSC.CC(=O)F, activation energy 133 ± 2 kJ/mol, ΔE = -39 ± 2 kJ/mol
* C=C(O)F.C=CSC, activation energy 213 ± 3 kJ/mol, ΔE = 65 ± 2 kJ/mol
* C[C@@H]1O[C@@](C)(F)CS1, activation energy 335 ± 3 kJ/mol, ΔE = -118 ± 2 kJ/mol
* C=C(F)OC.CC=S, activation energy 349 ± 2 kJ/mol, ΔE = 97 ± 2 kJ/mol

Start: C=CC(C=O)S(C)=O
* CSOC/C=C/C=O, activation energy 80 ± 2 kJ/mol, ΔE = -1 ± 2 kJ/mol
* C/C=C\C=O.C=S=O, activation energy 143 ± 2 kJ/mol, ΔE = 48 ± 2 kJ/mol
* C/C=C/C=O.C=S=O, activation energy 145 ± 2 kJ/mol, ΔE = 37 ± 2 kJ/mol
* C=C[CH-][S+](C)OC=O, activation energy 174 ± 3 kJ/mol, ΔE = 32 ± 2 kJ/mol
* C=C/C(=C\[O-])[S+](C)O, activation energy 179 ± 2 kJ/mol, ΔE = 49 ± 2 kJ/mol
* C=CC(C=O)[S+]([CH2-])O, activation energy 213 ± 2 kJ/mol, ΔE = 118 ± 2 kJ/mol
* C=CC1C(O)O[S+]1[CH2-], activation energy 224 ± 2 kJ/mol, ΔE = 106 ± 2 kJ/mol
* C[S+]1OCC/C1=C/[O-], activation energy 265 ± 2 kJ/mol, ΔE = 56 ± 2 kJ/mol
* C/C=C(\C=O)S(C)=O, activation energy 309 ± 2 kJ/mol, ΔE = -26 ± 2 kJ/mol